[1,5] hydrogen shift: 6 computed examples (gas phase, electronic energies; closed-shell steps only; ±0.03 eV)

barrier in eV
C/N=C(/C)C(OC)=C(C)C | C=N/C(C)=C(/OC)C(C)C | 1.82
C[BH2-]OC(=[NH2+])C1=CC(=O)NC1=O | CBO/C(N)=C1\CC(=O)NC1=O | 1.02
C/C(F)=C1\C(F)=CC1O | CC(F)C1=C(F)C=C1O | 3.60
CB/C(C(C)=O)=C(\C)N | CB/C(C(C)=N)=C(\C)O | 0.30
C=CC1=CCC1NC | C/C=C1\C=CC1NC | 3.56
C=C(S)N=C=CO | C/C(S)=N\C#CO | 2.25